Calculated barriers (electronic energies, gas phase; relative to separate molecules; closed-shell steps only)

C=NNC(=O)C(C)(N)CC

| product | barrier (eV) |
|---|---|
| C#N.CCC(C)(N)C(=N)O | 2.21 ± 0.03 |
| C=NNC(=O)/C(C)=C/C.N | 3.87 ± 0.03 |


CC(F)OSO.CN1OC=C1F

| product | barrier (eV) |
|---|---|
| CC(F)OSCN1OC=C1F.O | 2.92 ± 0.04 |
| C[NH+]1OC(CC(F)OSO)[C-]1F | 3.39 ± 0.04 |


C[C@@]1(CF)[C@@H]2CO[C@@H]21

| product | barrier (eV) |
|---|---|
| C=CC(C)(C=O)CF | 1.67 ± 0.09 |
| C=C(CF)C1CCO1 | 3.41 ± 0.02 |
| C=O.CC1(CF)C=C1 | 3.52 ± 0.03 |


CC[C@@]1(C)O[C@]1(O)NC

| product | barrier (eV) |
|---|---|
| CCC(C)(O)C(=O)NC | 0.58 ± 0.03 |
| CCC(C)(O)/C(O)=N/C | 0.82 ± 0.03 |
| CCC1(C)OC1=O.CN | 1.61 ± 0.03 |
| C=C(CC)C(O)(O)NC | 2.37 ± 0.03 |
| C/C=C(\C)C(O)(O)NC | 2.42 ± 0.03 |